Isomers, calculated energies in kJ/mol (electronic energies, gas phase; best shapes found; from a machine-learned potential, ±3 kJ/mol)

| isomer | energy |
|---|---|
| C/N=C(N)/C(CN)=N/C(C)=O | 0 |
| C/N=C(N)/C(CN)=N\C(C)=O | 13 |
| CC(=O)N1C(CN)=C(N)N1C | 181 |